Loss of ketene: 12 computed examples (gas phase, no zero-point energy; products apart, ions in contact; closed-shell steps only)

(barrier, reaction energy; kJ/mol)
C#COC(O)(F)CC>>C=C=O.CCC(=O)F  80 ± 2  -119 ± 2
CCC#CSC(C)=O>>C=C=O.CCC=C=S  226 ± 2  87 ± 2
CC(=O)OC[OH+][B-](F)(F)F>>C=C=O.OC[OH+][B-](F)(F)F  301 ± 3  155 ± 3
C=CN(C#N)C(C)=O>>C/C=N/C#N.C=C=O  281 ± 2  134 ± 2
C#COC(O)(F)CC>>C/C=C(\O)F.C=C=O  161 ± 2  -17 ± 2
CN=C=CSC(C)=O>>C/N=C/C=S.C=C=O  234 ± 9  98 ± 2
C=C=CC(C)(OC)C(C)=O>>C=C/C=C(\C)OC.C=C=O  291 ± 2  33 ± 2
C=CON(C)C(=C)CCl>>C/N=C(/C)CCl.C=C=O  128 ± 3  -123 ± 3
CS/C([O-])=C/OC(C)=O>>C=C=O.CS/C([O-])=C/O  300 ± 3  146 ± 3
C=CN(C#N)C(C)=O>>C/C=N\C#N.C=C=O  280 ± 2  134 ± 2
C=CN(C#N)C(C)=O>>C=C=O.C=CN=C=N  274 ± 2  170 ± 2
CN=C=CSC(C)=O>>C/N=C\C=S.C=C=O  244 ± 2  120 ± 2